Isomers by computed energy, kJ/mol (gas phase, electronic energies; best shapes found; ±1.3 kJ/mol)

| isomer | energy |
|---|---|
| CS(=O)(=O)C(CO)CBr | 0 |
| CS(=O)(O)=C(CO)CBr | 167 |
| CS1(=O)(O)OCC1CBr | 185 |
| C=S(=O)(O)C(CO)CBr | 197 |

| isomer | energy |
|---|---|
| OC[C@@H]1CC[C@H](O)C1 | 0 |
| OC[C@@H]1CC[C@@H](O)C1 | 0 |
| OCC1CCCOC1 | 23 |
| C[C@@H]1C[C@@H](CO)CO1 | 24 |
| C[C@@H]1C[C@H](CO)CO1 | 27 |
| C[C@@H]1C[C@@H](CO)[C@H]1O | 64 |
| C=CCC(CO)CO | 72 |